[1,3] shift of a group, calculated barrier and reaction energy (gas phase, electronic energies; closed-shell steps only; machine-learned potential, ±2 kJ/mol)

(barrier, reaction energy; kJ/mol)
ClC(Cl)=C=C(Cl)N1CC1 | ClC1=NCCC1=C(Cl)Cl | 182 | -227
C=C[C@@H]1C(=S)[C@H]1CC | CCC1CC=CC1=S | 105 | -170
CC/C(=C\F)CS | C=C(CC)C(F)S | 213 | 1
C/N=C(\N)ONC | CNN(C)C(N)=O | 219 | -140